Isomers by computed energy, kJ/mol (gas phase, no zero-point energy; best shapes found; ±2 kJ/mol)

isomer,energy
CO[C@@]1([SiH3])CCC(=S)N[C@H]1C,0
CO[C@@]1([SiH3])CCC(S)=N[C@H]1C,42
CO[C@@]1([SiH3])CC=C([SH2+])[N-][C@H]1C,327

---

isomer,energy
CC(C)C1=NNCC1,0
CC(C)C1CCN=N1,14
CC(C)=C1CCNN1,51
C=CC(N=N)C(C)C,102
CC(C)[C-]1CCN=[NH+]1,111
C=[NH+][N-]C(=C)C(C)C,160

---

isomer,energy
c1coc(C2=NNCC2)c1,0
C1=CO/C(=C2\CCN=N2)C1,72
C=C=CC(=O)C1=NNCC1,111
C=CC(N=N)c1ccco1,118
C=[NH+][N-]C(=C)c1ccco1,159
O=CC1C=C=C2CCNN21,293

---

isomer,energy
CONC(=O)C(C)=O,0
C=C(OC)C(=O)NO,33
COC1(C)ONC1=O,62
COC1(C)ON=C1O,96